Calculated relative energies of isomers, kcal/mol (gas phase, no zero-point energy; best shapes found; machine-learned potential, ±0.6 kcal/mol)

isomer,energy
C[SiH](Br)C1=CC=COC1,0
BrC[SiH2]C1=COCC=C1,40
BrC[SiH2]C1=CC=COC1,40
C=C(/C=C\C=O)[SiH2]CBr,47
BrC[SiH2]C1=CO[C@@H]2C[C@H]12,50
BrC[SiH2][C@@H]1C=C[C@@H]2O[C@@H]21,52